Calculated reaction path (electronic energies, gas phase; machine-learned potential, ±0.6 kcal/mol)

CP(C)C(CC#N)N=O → C=PC.N#CC/C=N/O

18
reactant, positions in Å
C -0.2 0.8 -1.8
C 0.2 -0.3 -0.8
N 1.5 -0.0 -0.3
O 2.2 -1.0 -0.1
C 0.6 0.7 -3.0
N 1.2 0.6 -4.0
P -1.0 -0.3 0.6
C -0.3 -1.6 1.7
C -0.5 1.2 1.6
H -1.3 0.7 -2.1
H -0.1 1.8 -1.4
H 0.1 -1.3 -1.2
H -0.4 -2.6 1.2
H -0.9 -1.6 2.6
H 0.7 -1.4 1.9
H 0.5 1.2 1.9
H -0.7 2.1 1.0
H -1.1 1.3 2.5

18
transition state, 32.9 kcal/mol above the reactant
C -0.2 0.8 -1.9
C 0.3 -0.3 -0.9
N 1.4 0.1 -0.2
O 1.9 -1.0 0.5
C 0.5 0.7 -3.2
N 1.0 0.6 -4.2
P -1.1 -0.4 0.7
C -0.4 -1.6 1.6
C -0.6 1.2 1.7
H -1.3 0.7 -2.0
H -0.0 1.8 -1.4
H 0.2 -1.3 -1.3
H -0.6 -2.6 1.4
H -0.1 -1.4 2.7
H 1.0 -1.4 1.0
H 0.4 1.1 2.1
H -0.6 2.0 1.0
H -1.4 1.3 2.4

18
product, 16.7 kcal/mol relative to the reactant
C 0.2 1.1 -2.3
C 0.7 0.2 -1.2
N 1.4 0.7 -0.3
O 1.9 -0.1 0.7
C 0.5 0.6 -3.6
N 0.7 0.1 -4.7
P -1.6 -0.6 1.2
C -0.8 -2.0 1.7
C -0.9 0.7 2.3
H -0.9 1.1 -2.2
H 0.6 2.1 -2.2
H 0.5 -0.9 -1.2
H -1.0 -2.9 1.2
H -0.1 -2.0 2.5
H 1.4 -1.0 0.6
H -0.2 0.3 3.0
H -0.4 1.5 1.7
H -1.7 1.2 2.8

Changing bonds at start, saddle and product (Å; atoms numbered as listed): C2–P7 1.87, 2.15, 3.46; C8–H15 1.09, 1.52, 2.72; O4–H15 2.46, 1.11, 0.97


CN(C)CC(C#N)N=O → C[NH+](C)C/C(C#N)=N/[O-] ([1,3] hydrogen shift)

18
reactant, positions in Å
C 0.3 0.2 0.5
C -1.1 -0.2 1.1
N -1.4 -1.6 0.9
O -1.7 -2.3 1.8
N 0.2 0.6 -0.8
C -0.0 -0.5 -1.7
C 1.5 1.3 -1.2
C -1.1 0.1 2.6
N -1.1 0.4 3.7
H 0.7 1.0 1.1
H 1.0 -0.7 0.7
H -1.8 0.4 0.6
H -0.1 -0.1 -2.8
H -1.0 -1.0 -1.5
H 0.8 -1.3 -1.7
H 2.3 0.6 -1.1
H 1.6 2.1 -0.6
H 1.4 1.6 -2.2

18
transition state, 35.2 kcal/mol above the reactant
C 0.6 -0.4 0.6
C -0.8 -0.4 1.3
N -1.5 -1.6 1.0
O -2.5 -1.7 1.7
N 0.3 0.3 -0.7
C 0.1 -0.7 -1.8
C 1.1 1.5 -1.0
C -1.0 0.4 2.4
N -1.2 1.0 3.4
H 1.3 0.3 1.2
H 1.0 -1.3 0.5
H -0.9 0.4 0.0
H -0.3 -0.2 -2.6
H -0.5 -1.5 -1.5
H 1.1 -1.1 -2.0
H 2.1 1.2 -1.2
H 1.0 2.2 -0.2
H 0.7 1.9 -1.9

18
product, 9.6 kcal/mol relative to the reactant
C 0.7 -0.3 0.7
C -0.5 -0.8 1.4
N -0.9 -2.1 1.2
O -2.0 -2.5 1.7
N 0.2 0.5 -0.5
C -0.4 -0.3 -1.5
C 1.3 1.3 -1.0
C -1.3 0.1 2.1
N -1.9 1.0 2.6
H 1.3 0.4 1.3
H 1.3 -1.1 0.4
H -0.5 1.1 -0.2
H -0.8 0.3 -2.3
H -1.1 -1.0 -1.1
H 0.4 -1.0 -2.0
H 2.1 0.7 -1.3
H 1.7 2.0 -0.3
H 1.0 1.9 -1.9

Changing bonds at start, saddle and product (Å; atoms numbered as listed): C2–H12 1.09, 1.44, 2.51; N5–H12 2.51, 1.33, 1.02


Cc1ccc(CCN=O)cc1 → CC1=C[C@H]2C3=C[C@@H]1ON2CC3

22
reactant, positions in Å
C -0.3 -0.3 2.3
C -1.9 -0.4 2.4
N -2.3 -1.6 1.7
O -3.1 -1.3 0.8
C 0.2 -0.0 0.9
C 0.6 -1.1 0.1
C 1.1 -0.9 -1.2
C 1.0 0.4 -1.7
C 1.5 0.6 -3.2
C 0.5 1.4 -1.0
C 0.1 1.2 0.3
H 0.1 -1.2 2.7
H -0.0 0.5 3.0
H -2.2 -0.5 3.4
H -2.3 0.5 1.9
H 0.7 -2.1 0.6
H 1.4 -1.7 -1.8
H 2.0 -0.3 -3.6
H 0.6 0.8 -3.8
H 2.1 1.4 -3.2
H 0.5 2.4 -1.4
H -0.2 2.1 0.9

22
transition state, 47.4 kcal/mol above the reactant
C 0.2 0.1 2.6
C -1.3 -0.3 2.1
N -1.1 -0.8 0.7
O -1.6 0.1 -0.2
C 0.7 0.2 1.2
C 0.4 -1.1 0.5
C 0.8 -1.1 -1.0
C 0.5 -0.0 -1.6
C 0.6 0.2 -3.1
C -0.1 1.1 -0.8
C 0.5 1.3 0.5
H 0.6 -0.7 3.2
H 0.2 1.0 3.1
H -1.7 -1.1 2.7
H -1.9 0.5 2.1
H 0.6 -2.0 1.0
H 1.1 -2.0 -1.4
H 1.0 -0.7 -3.6
H -0.4 0.3 -3.6
H 1.2 1.0 -3.4
H -0.5 1.9 -1.4
H 0.3 2.3 1.0

22
product, 42.0 kcal/mol relative to the reactant
C 0.2 0.1 2.5
C -1.3 -0.4 2.1
N -1.2 -0.8 0.6
O -1.5 0.3 -0.2
C 0.7 0.2 1.2
C 0.3 -1.1 0.5
C 0.7 -1.2 -1.0
C 0.4 -0.1 -1.7
C 0.7 0.2 -3.1
C -0.3 1.0 -0.8
C 0.5 1.3 0.4
H 0.6 -0.7 3.2
H 0.1 1.0 3.1
H -1.6 -1.2 2.6
H -2.0 0.4 2.1
H 0.6 -2.0 1.0
H 1.2 -2.1 -1.4
H 1.1 -0.7 -3.6
H -0.3 0.4 -3.6
H 1.3 1.1 -3.3
H -0.7 1.8 -1.4
H 0.4 2.3 0.9

Changing bonds at start, saddle and product (Å; atoms numbered as listed): N3–C6 3.33, 1.57, 1.51; O4–C10 4.88, 1.91, 1.50